Computed reactions and barriers (gas phase, electronic energies; products apart)

reactant: O[C@@:1]12C=NC[C@@H:2]([CH2:3]1)[O:4]2
product: O[C:1](/C=N\C[CH:2]=[CH2:3])=[O:4]
bonds: broken C1–C3, C2–O4
reaction energy: -0.50 ± 0.02 eV
barrier: 1.92 ± 0.03 eV

reactant: O[C@@:1]12C=NC[C@@H:2]([CH2:3]1)[O:4]2
product: O[C:1](/C=N\C[CH:2]=[O:4])=[CH2:3]
bonds: broken C1–O4, C2–C3
reaction energy: 0.13 ± 0.02 eV
barrier: 1.96 ± 0.02 eV

reactant: C1=NC[C@H]2C[C@:2]1([OH:1])[O:3]2
product: C1=NCC([OH:3])C[C:2]1=[O:1]
bonds: broken O1–H4, C2–O3; formed O3–H4
reaction energy: -0.79 ± 0.02 eV
barrier: 2.01 ± 0.02 eV

reactant: C1=NC[C@@H]2O[C@@:2]1([OH:1])[CH2:3]2
product: C1=NCC([CH3:3])O[C:2]1=[O:1]
bonds: broken O1–H4, C2–C3; formed C3–H4
reaction energy: -1.18 ± 0.02 eV
barrier: 3.24 ± 0.02 eV

reactant: C=C(C)CC(=[CH2:1])[N:2](OC)[CH2:3][CH3:4]
product: C=C(C)C/C([CH3:1])=[N:2]\OC.[CH2:3]=[CH2:4]
bonds: broken N2–C3, C4–H5; formed C1–H5
reaction energy: 0.34 ± 0.03 eV
barrier: 2.19 ± 0.03 eV

reactant: C=C(C)CC(=[CH2:1])[N:2](OC)[CH2:3][CH3:4]
product: C=C(C)C/C([CH3:1])=[N:2]/OC.[CH2:3]=[CH2:4]
bonds: broken N2–C3, C4–H5; formed C1–H5
reaction energy: 0.33 ± 0.03 eV
barrier: 2.28 ± 0.03 eV

reactant: C=C(C)CC(=C)[N:1]([CH2:2]C)[O:3]C
product: C=C(C)CC(=C)/[N:1]=[CH:2]/C.C[OH:3]
bonds: broken N1–O3, C2–H4; formed O3–H4
reaction energy: -0.92 ± 0.03 eV
barrier: 2.36 ± 0.09 eV

reactant: C=C(C)CC(=C)[N:1]([CH2:2]C)[O:3]C
product: C=C(C)CC(=C)/[N:1]=[CH:2]\C.C[OH:3]
bonds: broken N1–O3, C2–H4; formed O3–H4
reaction energy: -0.83 ± 0.03 eV
barrier: 2.70 ± 0.03 eV